Computed reactions and their energies (gas phase, no zero-point energy; products apart; closed-shell steps only; from a machine-learned potential)

Start: CCN(N)[C@H](O)[C@H](C)N
1. CC[N+](=N)[CH-]C(C)N.O; ΔE = +1.16 ± 0.03 eV  (loss of water)
2. CCN(N)[C-](O)C(C)[NH3+]; ΔE = +2.94 ± 0.03 eV  ([1,3] hydrogen shift)
3. CC(N)C=O.CCNN; ΔE = +0.81 ± 0.03 eV


Start: CC1=C(PCl)CN=CC1
1. C#N.C=C(C)C(=C)PCl; ΔE = +1.19 ± 0.03 eV  (retro-[4+2] cycloaddition)
2. C[C@]12C[C@H]1NC/C2=P\Cl; ΔE = +0.57 ± 0.03 eV
3. CC1=CCN2CC12PCl; ΔE = +0.83 ± 0.03 eV
4. C[C@]12C[C@H]1N=C[C@H]2PCl; ΔE = +0.45 ± 0.03 eV
5. CC1=C(PCl)CN[C]C1; ΔE = +1.49 ± 0.03 eV  ([1,2] hydrogen shift)
6. C=C1CCN2CC12PCl; ΔE = +0.97 ± 0.03 eV


Start: C[C@]1(N)C[C@H]1CC(=O)Br
1. C[C@]12C[C@H]1C[C@](O)(Br)N2; ΔE = +0.14 ± 0.03 eV
2. C=C(N)CCCC(=O)Br; ΔE = -0.35 ± 0.03 eV
3. C=C1CC1CC(=O)Br.N; ΔE = +1.33 ± 0.03 eV  (loss of ammonia)
4. C[C@]1(N)C[C@H]1/C=C(\O)Br; ΔE = +0.89 ± 0.03 eV  ([1,3] hydrogen shift)
5. CC(=N)C(C)CC(=O)Br; ΔE = -0.53 ± 0.03 eV


Start: CN1OCC1O
1. C/N=C/O.C=O; ΔE = -1.35 ± 0.02 eV  (retro-[2+2] cycloaddition)
2. CNOCC=O; ΔE = -0.30 ± 0.02 eV
3. C/N=C\O.C=O; ΔE = -1.20 ± 0.02 eV  (retro-[2+2] cycloaddition)
4. CN(O)C1CO1; ΔE = +0.29 ± 0.02 eV


Start: CNN(N)C(=O)C(C)(C)CN
1. C=N.CC(C)(CN)C(=O)NN; ΔE = -0.21 ± 0.03 eV
2. CC(C)(C=O)CN.CNN=N; ΔE = +0.76 ± 0.03 eV
3. C=N.CNN(N)C(=O)C(C)C; ΔE = +0.95 ± 0.03 eV


Start: C/C(F)=N/N
1. CC#[N+][NH-].F; ΔE = +1.80 ± 0.02 eV  (loss of hydrogen fluoride)
2. C=C(F)NN; ΔE = +0.66 ± 0.02 eV  ([1,3] hydrogen shift)
3. C=C(F)N=N.[H][H]; ΔE = +2.24 ± 0.02 eV  (loss of hydrogen)


Start: CCCC(N)C=C=O
1. C#CO.CCCC=N; ΔE = +2.22 ± 0.02 eV
2. CCCC([NH3+])C#C[O-]; ΔE = +1.80 ± 0.02 eV  ([1,3] hydrogen shift)
3. C#CO.CC/C=C/N; ΔE = +2.30 ± 0.02 eV
4. CCCC1CC(=O)N1; ΔE = -0.75 ± 0.02 eV
5. C[C@H]1C[C@@H](N)CC1=O; ΔE = -1.01 ± 0.02 eV
6. NC1CCCC(=O)C1; ΔE = -1.11 ± 0.02 eV
7. CCC.N=CC=C=O; ΔE = +0.60 ± 0.02 eV


Start: CSC(C)(F)C(O)O
1. CSC(C)(F)C=O.O; ΔE = +0.57 ± 0.02 eV  (loss of water)
2. C=C(SC)C(O)O.F; ΔE = +0.70 ± 0.02 eV  (loss of hydrogen fluoride)
3. CC(=S)C(O)O.CF; ΔE = +1.07 ± 0.02 eV  (loss of fluoromethane)


Start: C=CC(C)(N)CP
1. C/C=C(/C)N.C=P; ΔE = +0.82 ± 0.02 eV
2. C[C@H]1PC[C@]1(C)N; ΔE = -0.39 ± 0.02 eV
3. C=CC(=C)C.NP; ΔE = +0.53 ± 0.02 eV
4. C=C/C(C)=C\P.N; ΔE = +0.52 ± 0.02 eV  (loss of ammonia)
5. C=CC(=C)CP.N; ΔE = +0.56 ± 0.02 eV  (loss of ammonia)
6. C[C@H]1N[C@]1(C)CP; ΔE = +0.34 ± 0.02 eV
7. C=C.CC(=N)CP; ΔE = +0.77 ± 0.02 eV  (loss of ethylene)
8. C=CC(C)=N.CP; ΔE = +0.57 ± 0.02 eV


Start: CCC(=O)C/C=N/CC=N
1. C#N.C=NCCC(=O)CC; ΔE = +0.48 ± 0.03 eV  (loss of hydrogen cyanide)
2. C=CN.CCC(=O)CC#N; ΔE = +0.10 ± 0.03 eV
3. CCC(=O)C/C=N/C=C/N; ΔE = -0.14 ± 0.03 eV  ([1,3] hydrogen shift)
4. CCC(=O)CC1NC=CN1; ΔE = -0.23 ± 0.03 eV


Start: CO/C(B(N)O)=C(/C)C(C)C
1. CO[C@]1(B(N)O)C[C@@H]1C(C)C; ΔE = +0.42 ± 0.03 eV


Start: CC/N=C(SC)/C(C)=C/N
1. CCN1C(SC)=C(C)C1N; ΔE = +0.79 ± 0.03 eV  (ring closure (ring of 4))
2. C=S.CCN=C=C(C)CN; ΔE = +1.94 ± 0.03 eV
3. C.C/C=N\C(=S)/C(C)=C/N; ΔE = +0.28 ± 0.03 eV  (loss of methane)